Computed activation energies (gas phase, electronic energies; closed-shell steps only; machine-learned potential)

{
  "reactant": "CC[C@@]1(C)C[C@H]1CCl",
  "reactions_kj_mol": [
    {
      "product": "C=C1CC1(C)CC.Cl",
      "barrier": 288,
      "error": 3,
      "type": "loss of hydrogen chloride"
    },
    {
      "product": "CCC(C)C/C=C/Cl",
      "barrier": 311,
      "error": 9
    },
    {
      "product": "CCC(C)(C)/C=C/Cl",
      "barrier": 334,
      "error": 9
    },
    {
      "product": "C=C(CC)CCCCl",
      "barrier": 378,
      "error": 2
    }
  ]
}
{
  "reactant": "C#CN(O)C1(O)CN(C)N1",
  "reactions_kj_mol": [
    {
      "product": "C=C=NO.CN1CC(O)=N1",
      "barrier": 128,
      "error": 3
    },
    {
      "product": "C=C=NO.CN1CC(=O)N1",
      "barrier": 136,
      "error": 3
    },
    {
      "product": "C#CN(O)C1=NN(C)C1.O",
      "barrier": 253,
      "error": 3,
      "type": "loss of water"
    },
    {
      "product": "C#CN(O)C(N)(O)CN=C",
      "barrier": 316,
      "error": 3
    }
  ]
}
{
  "reactant": "C[C@@](F)(CO)[C@@H](S)Cl",
  "reactions_kj_mol": [
    {
      "product": "CC(F)(C=S)CO.Cl",
      "barrier": 175,
      "error": 2,
      "type": "loss of hydrogen chloride"
    },
    {
      "product": "C[C@](Cl)(CO)[C@@H](F)S",
      "barrier": 227,
      "error": 2
    },
    {
      "product": "C=C(CO)C(S)Cl.F",
      "barrier": 258,
      "error": 2,
      "type": "loss of hydrogen fluoride"
    },
    {
      "product": "CC(F)CO.S=CCl",
      "barrier": 359,
      "error": 2
    },
    {
      "product": "C[C@](F)(S)[C@@H](Cl)CO",
      "barrier": 397,
      "error": 9
    }
  ]
}
{
  "reactant": "COC(C)=C=C=C=S",
  "reactions_kj_mol": [
    {
      "product": "C=O.CC#CC=C=S",
      "barrier": 227,
      "error": 2,
      "type": "loss of formaldehyde"
    },
    {
      "product": "C=C(C#CC=S)OC",
      "barrier": 254,
      "error": 3,
      "type": "[1,5] hydrogen shift"
    },
    {
      "product": "C=C=C=C=C=S.CO",
      "barrier": 335,
      "error": 3,
      "type": "loss of methanol"
    }
  ]
}
{
  "reactant": "CC12NCON1C2=O",
  "reactions_kj_mol": [
    {
      "product": "C=O.CC(=N)N=C=O",
      "barrier": 77,
      "error": 3,
      "type": "loss of formaldehyde"
    },
    {
      "product": "CC1=NOCN1.[C-]#[O+]",
      "barrier": 81,
      "error": 2,
      "type": "retro-[2+1] cycloaddition"
    },
    {
      "product": "CC1(NC=O)N=C1O",
      "barrier": 188,
      "error": 3
    }
  ]
}
{
  "reactant": "C/C(=C(F)/N=C/F)C(C)C",
  "reactions_kj_mol": [
    {
      "product": "CC(C)[C@@]1(C)C(F)=N[C@H]1F",
      "barrier": 160,
      "error": 3,
      "type": "ring closure (ring of 4)"
    },
    {
      "product": "CC(C)=C(C)[C-](F)/[NH+]=C/F",
      "barrier": 264,
      "error": 3,
      "type": "[1,4] hydrogen shift"
    },
    {
      "product": "C[C@@H]1C[C@@]1(C)/C(F)=N/CF",
      "barrier": 345,
      "error": 9
    }
  ]
}